Partners for C=CCCCl: lowest calculated barriers found (electronic energies, gas phase; relative to separate molecules; ±3 kJ/mol)

- hydrogen chloride → CC(Cl)CCCl (barrier 140 kJ/mol, reaction energy -94 kJ/mol)
- N,N-dimethylvinylamine → CC(C/C=C\CCl)N(C)C (barrier 158 kJ/mol, reaction energy -79 kJ/mol)
- hydrogen fluoride → CC(F)CCCl (barrier 175 kJ/mol, reaction energy -75 kJ/mol)
- phosphaethene → CPC/C=C/CCl (barrier 79 kJ/mol, reaction energy -128 kJ/mol)
- ozone → ClCCC1COOO1 (barrier 14 kJ/mol, reaction energy -238 kJ/mol)
- 2-methoxybutadiene → COC1=CCCC(CCCl)C1 (barrier 107 kJ/mol, reaction energy -176 kJ/mol)
- methyl vinyl ether → COCCC/C=C\CCl (barrier 163 kJ/mol, reaction energy -83 kJ/mol)
- 1-methoxybutadiene → CO[C@@H]1C=CC[C@H](CCCl)C1 (barrier 104 kJ/mol, reaction energy -168 kJ/mol)
- formonitrile oxide → ClCCC1C=NOC1 (barrier 58 kJ/mol, reaction energy -187 kJ/mol)